Lowest calculated barriers found (electronic energies, gas phase; products apart; closed-shell steps only; from a machine-learned potential)

**NCC#CCN=O**
- C=C=C(CN)N=O: ΔE = -5 ± 1 kcal/mol; barrier 28 ± 2 kcal/mol
- NCC#C/C=[NH+]\[O-]: ΔE = -9 ± 1 kcal/mol; barrier 46 ± 1 kcal/mol
- NCC#C/C=N/O: ΔE = -18 ± 1 kcal/mol; barrier 58 ± 1 kcal/mol

**C=C(OC)C1(CN)CC1**
- C#CC1(CN)CC1.CO: ΔE = 34 ± 1 kcal/mol; barrier 84 ± 1 kcal/mol
- C=C(OC)C1CC1.C=N: ΔE = 25 ± 1 kcal/mol; barrier 102 ± 1 kcal/mol
- COC1CNCC12CC2: ΔE = -3 ± 1 kcal/mol; barrier 112 ± 1 kcal/mol